Calculated reactions (gas phase, no zero-point energy; closed-shell steps only)

reaction, barrier (kcal/mol)
CC(=O)[C@H]1C(=O)N[C@@H]1c1cccs1>>CC(=O)/C=C/c1cccs1.N=C=O  42.4 ± 0.9
CC(=O)[C@H]1C(=O)N[C@@H]1c1cccs1>>CC(=O)C1=CNC1=O.c1ccsc1  70.6 ± 0.9
O=C(O)C[C@H]1C(=O)N[C@@H]1c1ccc(F)cc1>>O=C(O)C[C@H]1C(O)=N[C@@H]1c1ccc(F)cc1  63.9 ± 1.1
O=C(O)C[C@H]1C(=O)N[C@@H]1c1ccc(F)cc1>>O=C(O)CCC(=O)/N=C/c1ccc(F)cc1  96.4 ± 1.1
CC(=O)C1CC(=O)N1>>C=C([O-])/[NH+]=C/C(C)=O  48.7 ± 2.1
CC(=O)C1CC(=O)N1>>C=C([O-])/[NH+]=C\C(C)=O  49.7 ± 0.6
CC(=O)C1CC(=O)N1>>CC(=O)C1CC(O)=N1  65.5 ± 0.6
CC(=O)C1CC(=O)N1>>C/C(O)=C1/CC(=O)N1  69.8 ± 0.6
CC(=O)C1CC(=O)N1>>CC(=O)C1C=C(O)N1  85.8 ± 0.6
C=C(C)[C@H]1NC(=O)[C@H]1CC#N>>C=C(C)/C=C\CC#N.N=C=O  52.2 ± 0.8
C=C(C)[C@H]1NC(=O)[C@H]1CC#N>>C=C(C)C(CCC#N)N=C=O  100.2 ± 0.8